Isomers, calculated energies in kcal/mol (gas phase, electronic energies; best shapes found; ±0.7 kcal/mol)

CB1O[SiH2]CCC1(C)C=N  0.0
CB(O)C(C)CC[SiH2]C#N  18.0
CB(O)C1(C)CC[SiH2]C1=N  24.5
CB(O)C1(C)CC[SiH]=C1N  50.0

CCC(=O)OC(C)C(=O)O  0.0
C/C=C(/O)OC(C)C(=O)O  27.0
C/C=C1\OC(C)C(O)(O)O1  31.1